Computed activation energies (gas phase, electronic energies; closed-shell steps only; from a machine-learned potential)

Start: C[C@@]1(N)C=N[C@H]1CN
→ C/C(N)=C\N=C\CN: barrier 27.1 ± 0.6 kcal/mol
→ C#N.C/C(N)=C\CN: barrier 52.6 ± 2.1 kcal/mol
→ C=N.CC1(N)C=NC1: barrier 60.4 ± 0.6 kcal/mol
→ C[C@@]1(N)[C@H]2NC[C@@H]1N2: barrier 61.3 ± 0.6 kcal/mol
→ CC1(N)C=N[C-]1C[NH3+]: barrier 68.3 ± 0.6 kcal/mol

* * *

Start: CON(N)CC(C)SS
→ CC(CN=N)SS.CO: barrier 39.6 ± 0.7 kcal/mol
→ CC(/C=N/N)SS.CO: barrier 46.1 ± 0.6 kcal/mol
→ C=O.CC(CNN)SS: barrier 50.5 ± 2.1 kcal/mol

* * *

Start: COC1=CCCCC1C
→ C[C@@H]1CCC[C@H]2CO[C@@H]21: barrier 82.5 ± 0.4 kcal/mol
→ CC1=C=CCCC1.CO: barrier 90.3 ± 0.4 kcal/mol
→ C=CCC/C(=C/C)OC: barrier 94.0 ± 0.4 kcal/mol
→ C=C[C@@H](C)[C@H](C=C)OC: barrier 96.2 ± 2.0 kcal/mol

* * *

Start: CC#CSNNC
→ CC=C=S.CN=N: barrier 21.2 ± 0.5 kcal/mol
→ CN[NH+]1S[C-]=C1C: barrier 49.0 ± 0.6 kcal/mol

* * *

Start: C=C[C@@]1(ONC)N[C@@H](C)O1
→ C=CC(=N)ONC.CC=O: barrier 36.2 ± 0.7 kcal/mol
→ C=CC(=O)ONC.CC=N: barrier 44.0 ± 0.7 kcal/mol
→ C[C@@H]1N[C@]2(O1)ON(C)[C@@H]2C: barrier 66.7 ± 0.7 kcal/mol

* * *

Start: CN[C@@H](C)[C@@](C)(O)[C@@H](C)[SiH3]
→ C/C=C(\C)C(C)NC.O[SiH3]: barrier 35.4 ± 0.7 kcal/mol
→ CC[SiH3].CNC(C)C(C)=O: barrier 86.3 ± 0.7 kcal/mol
→ CC(=O)C(C)[SiH3].CCNC: barrier 89.8 ± 0.7 kcal/mol
→ C.CN[C@@H](C)C(=O)[C@@H](C)[SiH3]: barrier 90.9 ± 0.7 kcal/mol

* * *

Start: N=C(CO)C(=S)CON
→ N.N=C(CO)C(=S)C=O: barrier 52.0 ± 0.7 kcal/mol
→ N#CCO.NOCC=S: barrier 63.1 ± 2.1 kcal/mol
→ N=C1COSC1CON: barrier 74.0 ± 0.6 kcal/mol

* * *

Start: C=C(Cl)[C@@H]1CO[C@]1(Br)CO
→ Br.C=C(Cl)C1=C(CO)OC1: barrier 39.1 ± 0.7 kcal/mol
→ C/C(Cl)=C/CO/C(Br)=C\O: barrier 52.8 ± 0.7 kcal/mol
→ C=CC(=C)Cl.O=C(Br)CO: barrier 58.2 ± 0.7 kcal/mol
→ C[C@]1(Cl)OC[C@@]2(Br)OC[C@@H]12: barrier 59.4 ± 0.7 kcal/mol
→ C[C@@]1(Cl)OC[C@@]2(Br)OC[C@H]21: barrier 60.1 ± 0.7 kcal/mol
→ C=C(Cl)/C=C(/Br)CO.C=O: barrier 66.3 ± 0.7 kcal/mol
→ Cl[C@@H]1COC[C@@]2(Br)OC[C@@H]12: barrier 68.0 ± 0.7 kcal/mol